Calculated reactions, lowest barriers found (gas phase, no zero-point energy; reactants and products apart; closed-shell steps only; from a machine-learned potential)

reaction, reaction energy, barrier (kJ/mol)
C/C=C(/OC)C(F)S>>CC[C@@]1(OC)S[C@@H]1F,1 ± 2,186 ± 2
C/C=C(/OC)C(F)S>>CC[C@@]1(OC)S[C@H]1F,-6 ± 2,190 ± 2
C/C=C(/OC)C(F)S>>C/C=C(\C=S)OC.F,36 ± 2,204 ± 2
C/C=C(/OC)C(F)S>>C=C/C(=C\F)OC.S,91 ± 2,264 ± 2
C/C=C(/OC)C(F)S>>C=C/C(=C\S)OC.F,37 ± 2,280 ± 3
C/C=C(/OC)C(F)S>>CC(C)C(=O)C(F)S,-89 ± 2,312 ± 2
C/C=C(/OC)C(F)S>>CC=C=C(F)S.CO,143 ± 2,321 ± 2
CC1=CB1CN>>C=C(C)B1CN1,-49 ± 2,239 ± 2
CC1=CB1CN>>C/C=C/B1CN1,-56 ± 2,244 ± 2
CC1=CB1CN>>C=CC=BCN,83 ± 2,281 ± 2
CC1=CB1CN>>CC#C[BH-]1C[NH2+]1,-12 ± 2,328 ± 9
N=N[C@@H]1C[C@H]1F.S=C1CP1>>F[C@@H]1C[C@H]1/N=[NH+]\[C@]1([S-])CP1,-6 ± 3,37 ± 3
N=N[C@@H]1C[C@H]1F.S=C1CP1>>NN(SC1=PC1)[C@@H]1C[C@H]1F,-47 ± 3,55 ± 3
N=N[C@@H]1C[C@H]1F.S=C1CP1>>NN(SC1=CP1)[C@@H]1C[C@H]1F,-9 ± 3,121 ± 3
CCC(O)SO.N/C(O)=C1/NO1>>CCC(O)[SH]=O.NC(=O)C1NO1,-119 ± 4,5 ± 4
CC(C)C(Cl)C[SiH2]N>>CC(C)/C=C/[SiH2]N.Cl,78 ± 2,196 ± 2
CC(C)C(Cl)C[SiH2]N>>CC(C)/C=C\[SiH2]N.Cl,85 ± 2,224 ± 2
CC(C)C(Cl)C[SiH2]N>>CC(C)C(C)Cl.N=[SiH2],215 ± 2,352 ± 2
CC(C)C(Cl)C[SiH2]N>>CC(Cl)C(C)(C)[SiH2]N,7 ± 2,448 ± 2
C/N=C1/C(F)=CC1(C)N=O>>CN=C=C(F)/C=C(\C)N=O,6 ± 3,135 ± 9